Calculated reaction energies (electronic energies, gas phase; reactants and products apart; ±0.03 eV)

product, reaction energy (eV)

CN1[C]C=NC1.O=c1ncc#c[nH]1
CN1CN=CC1OC1=NC=C=C=N1	-1.79
CSCOOC1=CC=CC1O
CSCO[C@H]1C=C[C@H](O)C1=O	-2.89
CSCOOC1(O)C=CC=C1	-0.16
CSCOOC1=CC(O)C=C1	-0.05
CCO/C(=C/S)OCO
C=O.CCOC(=O)CS	-0.51
C=C.O=C(CS)OCO	-0.28
C=O.CCO/C(O)=C/S	0.58
CCOC(=O)C(S)CO	-1.44
N=C=C(O)COC=O
C=C(O)C(=N)OC=O	-0.80
N=C1[C@H]2OC[C@]1(O)O2	0.65
N=C1C(=O)COC1O	-0.54
N=C=C1COC(O)O1	0.43
C=C(O)C=N.O=C=O	-1.73